Calculated reactions, lowest barriers found (gas phase, no zero-point energy; reactants and products apart)

# C=C1CC1F.CNOC#CS
1. CNOC(=C=S)C[C@H]1C[C@H]1F; barrier 0.58 ± 0.03 eV, reaction energy -2.38 ± 0.03 eV
# C=C=N[C@H](C)[C@@H](C)N1OP1
1. C=C=N[C@H](C)[C@@H](C)/N=[PH+]\[O-]; barrier 1.05 ± 0.09 eV, reaction energy -2.29 ± 0.03 eV
2. C=CC(C)N1OP1.CC#N; barrier 1.96 ± 0.03 eV, reaction energy -0.27 ± 0.03 eV
3. C=C/N=C/C.C=CN1OP1; barrier 2.61 ± 0.03 eV, reaction energy 0.80 ± 0.03 eV